Calculated relative energies of isomers, kJ/mol (gas phase, no zero-point energy; best shapes found; ±3 kJ/mol)

isomer,energy
C=C/C=N\C(=O)Br,0
BrC1N=CC=CO1,12
C=C1C=NC(Br)O1,13
BrC1=N[C@@H]2C[C@@H]2O1,69
O=C(Br)NC1C=C1,109
Br[C@@]12C[C@@H](C=N1)O2,154

isomer,energy
CC1=C(C(N)=S)SC1C,0
CC1=C(C(=N)S)SC1C,51
C/C=C(\C)C(=S)C(=N)S,56
CC1=C(C)/C(=C(/N)S)S1,64
C=C(CC)C(=S)C(=N)S,71
C=C1/C(=C(\N)S)SC1C,73
C=CC(C)C(=S)C(=N)S,81